Reactions found by calculation (electronic energies, gas phase; products apart; closed-shell steps only)

COc1[cH:1]cc(COB(O)O)c[cH:2]1 → COC1=[C:2]=CC(COB(O)O)=C[CH2:1]1 (rearrangement): broken C2-H3; formed C1-H3; energy change 76.6 ± 0.9 kcal/mol, activation energy 111.1 ± 0.9 kcal/mol

C[CH:3](C)[CH2:1][O:2]B(O)O → C[C:3](C)=[CH2:1].OB(O)[OH:2] (fragmentation): broken C1-O2, C3-H4; formed O2-H4; energy change 19.8 ± 0.6 kcal/mol, activation energy 71.2 ± 0.6 kcal/mol

CC(C[O:1][B:2](O)O)[CH3:3] → CC(C[OH:1])[CH2:3][B:2](O)O (rearrangement): broken O1-B2, C3-H4; formed O1-H4, B2-C3; energy change 24.0 ± 0.6 kcal/mol, activation energy 84.9 ± 0.6 kcal/mol

C[CH:3]([CH2:1][O:2]B(O)O)[CH3:4] → C[CH:3]([CH2:1][CH3:4])[O:2]B(O)O (rearrangement): broken C1-O2, C3-C4; formed C1-C4, O2-C3; energy change -2.0 ± 0.6 kcal/mol, activation energy 93.8 ± 0.6 kcal/mol

O[B:3](O)[O:2][CH2:1][OH:4] → O[B:3](O)[OH:4].[CH2:1]=[O:2] (loss of formaldehyde): broken C1-O4, O2-B3; formed B3-O4; energy change 26.5 ± 0.4 kcal/mol, activation energy 40.6 ± 0.4 kcal/mol

O[CH2:1][O:2][B:3](O)O → O[BH:3]O.O[CH:1]=[O:2] (loss of formic acid): broken C1-H4, O2-B3; formed B3-H4; energy change 35.8 ± 0.4 kcal/mol, activation energy 64.8 ± 0.4 kcal/mol

OB(O)O[CH2:1][OH:2] → OB(O)O[CH:1]=[O:2].[H:3][H:4] (loss of hydrogen): broken C1-H3, O2-H4; formed H3-H4; energy change 13.9 ± 0.4 kcal/mol, activation energy 85.7 ± 0.5 kcal/mol